Substituent effects on [R]C1CS1 with nitrone (substitution at oxygen), calculated (gas phase, no zero-point energy; reactants and products apart; lowest routes found; from a machine-learned potential, ±0.03 eV)

R = methylsulfonyl: C=[N+](C)[O-].CS(=O)(=O)C1CS1 → C=NC.CS(=O)(=O)C1CS1=O

R,barrier / eV,reaction energy / eV
methylsulfonyl,2.01,-0.59
ethynyl,2.05,-0.67
mercapto,2.06,-0.71
H,2.08,-0.63
trifluoromethyl,2.14,-0.57
2-thienyl,2.19,-0.65
difluoromethyl,2.26,-0.55
4-pyridyl,2.29,-0.62
dihydroxyboryl,2.35,-0.62